Loss of ethylene, calculated barrier and reaction energy (gas phase, electronic energies; products apart; closed-shell steps only)

(barrier, reaction energy; kcal/mol)
C=C(CBr)C(C)(C)CC → C=C.CC(C)=C(C)CBr: 56.8 ± 0.6, 22.6 ± 0.6
C#CC(S)(CC)CC=O → C=C.C=C=C(S)CC=O: 58.7 ± 0.6, 24.2 ± 0.6
C=C[SiH](O)OCC → C=C.CCO[SiH]=O: 61.9 ± 0.5, 39.6 ± 0.5
CCOC#CC(C)O → C=C.CC(O)C#CO: 63.1 ± 0.3, 19.4 ± 0.3
CCOC1(Cl)CC/C1=N\CO → C=C.OC/N=C1\CCC1(O)Cl: 67.9 ± 0.8, 19.1 ± 0.8
C/C=C/C(COC)OCC → C/C=C/C(O)COC.C=C: 73.5 ± 0.4, 18.2 ± 0.4
C=CCC(C)P(C)(C)=O → C=C.C=C(C)P(C)(C)=O: 74.6 ± 2.1, 24.1 ± 0.6
CCSCC(N)=C(C)C → C=C.CC(C)=C(N)CS: 78.0 ± 0.7, 26.9 ± 0.6
CCC(C)P(=O)(OC)OC → C=C.CC=P(O)(OC)OC: 82.4 ± 0.7, 70.4 ± 0.7
CCC(=O)CC1CN1 → C=C.O=CCC1CN1: 87.1 ± 0.6, 33.4 ± 0.6
C=CC(N)(O)C=C → C=C.C=CC(=N)O: 90.0 ± 0.5, 8.0 ± 0.5
CCCC(C)(C)CN → C=C.CC(C)(C)CN: 94.1 ± 2.1, 24.5 ± 0.6